Isomers, calculated energies in eV (electronic energies, gas phase; best shapes found; ±0.02 eV)

| isomer | energy |
|---|---|
| C#C/C(Br)=C(\C)CBr | 0.00 |
| C#CC(=C)C(Br)CBr | 0.01 |
| C=C=C(Br)C/C=C/Br | 0.23 |
| C=CCC(Br)=C=CBr | 0.29 |
| C#C[C@@]1(Br)C[C@H]1CBr | 0.50 |

---

| isomer | energy |
|---|---|
| C/C=C/N=N/CC#N | 0.00 |
| CC1C=NN1CC#N | 0.32 |
| C/C=C\N=N/CC#N | 0.41 |
| C=C=N[C@@H]1N=N[C@H]1C | 1.35 |
| C=C=N[C@@H]1N=N[C@@H]1C | 1.36 |
| CC1=[N+](CC#N)[N-]C1 | 1.48 |

---

| isomer | energy |
|---|---|
| CCN1CS[C@@H](C)[C@@H]1C | 0.00 |
| C=CC(C)N(CC)CS | 0.95 |
| C=CC(C)[NH+](CC)C[S-] | 1.65 |

---

| isomer | energy |
|---|---|
| CC=C=NC1CP1 | 0.00 |
| CC#C/N=C/CP | 0.28 |
| C=C=C=NCCP | 0.75 |